[R]CC(=O)OC(C)=O ([1,3] hydrogen shift): calculated barriers for 19 substituents R (electronic energies, gas phase; closed-shell steps only; lowest routes found; machine-learned potential)

R = methyl: CCC(=O)OC(C)=O → C=C(O)OC(=O)CC

barrier, kJ/mol
CC(=O)CCC(=O)OC(C)=O → C=C(O)OC(=O)CCC(C)=O: 321 ± 2
C=CCC(=O)OC(C)=O → C=CCC(=O)OC(=C)O: 314 ± 2
CC(=O)OC(=O)CCC#N → C=C(O)OC(=O)CCC#N: 316 ± 3
COCCC(=O)OC(C)=O → C=C(O)OC(=O)CCOC: 315 ± 2
CC(=O)OC(=O)Cc1ccc(F)cc1 → C=C(O)OC(=O)Cc1ccc(F)cc1: 325 ± 4
CC(=O)OC(=O)CCN → C=C(O)OC(=O)CCN: 317 ± 3
CC(=O)OCC(=O)OC(C)=O → C=C(O)OC(=O)COC(C)=O: 318 ± 2
CCCC(=O)OC(C)=O → C=C(O)OC(=O)CCC: 321 ± 2
CC#CCC(=O)OC(C)=O → C=C(O)OC(=O)CC#CC: 320 ± 2
CCC(=O)OC(C)=O → C=C(O)OC(=O)CC: 313 ± 1
COC(=O)CC(=O)OC(C)=O → C=C(O)OC(=O)CC(=O)OC: 316 ± 2
CC(=O)OC(=O)Cc1cccs1 → C=C(O)OC(=O)Cc1cccs1: 319 ± 4
CC(=O)OC(=O)CC(C)C → C=C(O)OC(=O)CC(C)C: 313 ± 2
C#CCC(=O)OC(C)=O → C#CCC(=O)OC(=C)O: 321 ± 2
CC(=O)OC(=O)COC(F)(F)F → C=C(O)OC(=O)COC(F)(F)F: 327 ± 4
CC(=O)OC(=O)CC1CC1 → C=C(O)OC(=O)CC1CC1: 316 ± 2
CC(=O)OC(=O)CC(F)F → C=C(O)OC(=O)CC(F)F: 316 ± 3
C=CCCC(=O)OC(C)=O → C=CCCC(=O)OC(=C)O: 313 ± 2
CC(=O)OC(=O)CCCO → C=C(O)OC(=O)CCCO: 317 ± 2